Calculated relative energies of isomers, kcal/mol (gas phase, electronic energies; best shapes found; ±0.7 kcal/mol)

C=C1C(=S)CCCC1(C)NC  0
C=C1SCCC(C)(NC)C1=C  5
C=CC(C)(NC)C(=C)C(C)=S  24
C=CC(C)(NC)C(=C)C(=C)S  28

---

C[C@H]1[C@H](N)[C@@H](Cl)[C@@]1(C)C#N  0
C[C@@]1([C@H](Cl)C=N)CCC1=N  18
C=C(N)[C@@]1(C)C=C(N)[C@H]1Cl  19
C[C@]12C(=N)C[C@H]1[C@H](N)[C@H]2Cl  24

---

C=C(NC(Br)C=O)C(C)=O  0
CC1=NC(Br)=COC1(C)O  1
C=C1N=C[C@H](Br)O[C@]1(C)O  5
C=C1NC(Br)=COC1(C)O  8
C=C(N/C(Br)=C\O)C(C)=O  10
C/C([O-])=C(C)\[NH+]=C(\Br)C=O  22

---

CO[C@H]1C[C@@H](C)CN1  0
CO/C=N\CC(C)C  6
C=NC(CCC)OC  14

---

C#C/C=C1/NCCC1=O  0
C1=COC2=C(C=1)NCC2  27
C1=COC2CCN=C2C=1  29
C1=C=C2NCCC2OC=1  59

---

CC[C@H](C)[C@H]1CC[C@H](C)N1O  0
C=CN(O)[C@H](CC)[C@@H](C)CC  18
CC[C@H](C)[C@@H](CC)N1O[C@H]1C  18